Computed reactions, easiest found (gas phase, electronic energies; relative to separate molecules; closed-shell steps only; ±0.9 kcal/mol)

Reactant: C=CN(C)C.CC(=O)Oc1ccco1
Product: C=C(OCCN(C)C)Oc1ccco1
Barrier: 57.8 kcal/mol
Reaction energy: 17.1 kcal/mol


Reactant: C=CN(C)C.FC(F)c1ccco1
Product: CN(C)[C@H]1C[C@]2(C(F)F)C=C[C@H]1O2
Barrier: 28.6 kcal/mol
Reaction energy: -10.4 kcal/mol

Reactant: C=CN(C)C.FC(F)c1ccco1
Product: CN(C)[C@H]1C[C@@H]2C=CO[C@]2(F)[C@H]1F
Barrier: 96.0 kcal/mol
Reaction energy: -22.7 kcal/mol


Reactant: C=CN(C)C.[SiH3]c1ccco1
Product: CN(C)[C@H]1C[C@]2([SiH3])C=C[C@H]1O2
Barrier: 32.4 kcal/mol
Reaction energy: -2.5 kcal/mol

Reactant: C=CN(C)C.[SiH3]c1ccco1
Product: CC(c1ccc([SiH3])o1)N(C)C
Barrier: 59.1 kcal/mol
Reaction energy: -23.0 kcal/mol


Reactant: C=CN(C)C.OB(O)c1ccco1
Product: CC(OB(O)c1ccco1)N(C)C
Barrier: 26.8 kcal/mol
Reaction energy: -13.9 kcal/mol

Reactant: C=CN(C)C.OB(O)c1ccco1
Product: CN(C)[C@H]1C[C@@]2(B(O)O)C=C[C@@H]1O2
Barrier: 36.0 kcal/mol
Reaction energy: -3.0 kcal/mol

Reactant: C=CN(C)C.OB(O)c1ccco1
Product: CN(C)[C@H]1C[C@]2(B(O)O)C=C[C@H]1O2
Barrier: 37.2 kcal/mol
Reaction energy: -1.7 kcal/mol

Reactant: C=CN(C)C.OB(O)c1ccco1
Product: CN(C)CCOB(O)c1ccco1
Barrier: 67.2 kcal/mol
Reaction energy: -4.6 kcal/mol


Reactant: C#CCc1ccco1.C=CN(C)C
Product: C#CC[C@]12C=C[C@H](O1)[C@H](N(C)C)C2
Barrier: 29.6 kcal/mol
Reaction energy: -8.6 kcal/mol


Reactant: C=CN(C)C.O=C(O)c1ccco1
Product: CC(OC(=O)c1ccco1)N(C)C
Barrier: 8.3 kcal/mol
Reaction energy: -14.2 kcal/mol

Reactant: C=CN(C)C.O=C(O)c1ccco1
Product: CN(C)[C@H]1C[C@]2(C(=O)O)C=C[C@H]1O2
Barrier: 29.6 kcal/mol
Reaction energy: -4.8 kcal/mol


Reactant: CC(=O)O.c1coc(C2CCC2)c1
Product: CC(=O)OC1(C2CCC2)C=CCO1
Barrier: 29.8 kcal/mol
Reaction energy: 1.6 kcal/mol


Reactant: CC(=O)O.FCc1ccco1
Product: CC(=O)OC1(CF)CC=CO1
Barrier: 37.7 kcal/mol
Reaction energy: 0.2 kcal/mol

Reactant: CC(=O)O.FCc1ccco1
Product: C[C@]1(O)O[C@@]2(CF)C=C[C@@H]1O2
Barrier: 38.5 kcal/mol
Reaction energy: 18.6 kcal/mol

Reactant: CC(=O)O.FCc1ccco1
Product: CC(=O)OC1CC=C(CF)O1
Barrier: 39.5 kcal/mol
Reaction energy: -1.5 kcal/mol

Reactant: CC(=O)O.FCc1ccco1
Product: C[C@]1(O)O[C@@H]2C=C[C@@]1(CF)O2
Barrier: 39.7 kcal/mol
Reaction energy: 18.6 kcal/mol

Reactant: CC(=O)O.FCc1ccco1
Product: C=C(O)OC1C=C(CF)OC1
Barrier: 55.5 kcal/mol
Reaction energy: 30.6 kcal/mol